Loss of formaldehyde, calculated reaction energy (gas phase, electronic energies; products apart; closed-shell steps only; from a machine-learned potential, ±0.6 kcal/mol)

(reaction energy; kcal/mol)
C=CN(C)/C=C/OCO → C=CN(C)/C=C/O.C=O: 17
CCC(NO)OCO → C=O.CCC(O)NO: 16
C[C@H](CCl)[C@@H](CO)CCl → C=O.CC(CCl)CCCl: 17
CS/N=C/OCOO → C=O.CSN(O)C=O: -18
CC#C[C@H](OC)[Si@H](C)Cl → C=O.CC=C=C[SiH](C)Cl: 4
C=C(C)C(OC)OO → C=O.CC(C)=COO: 15
CC[C@H](C)[C@@H]1CO1 → C/C=C/CC.C=O: 9
CCC(C)=C=C=CCOC → C=CC=C=C(C)CC.C=O: 0